Computed reactions and their energies (gas phase, electronic energies; reactants and products apart; ±0.6 kcal/mol)

{"reactant": "Cl[C@]12CC[Si@H]1S2", "reactions_kcal_mol": [{"product": "ClC1CC[Si-]=[S+]1", "reaction_energy": -18.2}, {"product": "ClC12CC[Si-]1[SH+]2", "reaction_energy": 20.0, "type": "[1,2] hydrogen shift"}, {"product": "S=C1CC[SiH]1Cl", "reaction_energy": -25.4}, {"product": "C=C.ClC1=[SiH]S1", "reaction_energy": 53.0, "type": "retro-[2+2] cycloaddition"}]}

* * *

{"reactant": "CC(C)CN=C=O.F", "reactions_kcal_mol": [{"product": "CC(C)CNC(=O)F", "reaction_energy": -17.5, "type": "addition"}, {"product": "CC(C)C/N=C(/O)F", "reaction_energy": 3.4, "type": "addition"}]}

* * *

{"reactant": "C[C@H]1[C@H]2OCCO[C@@]12S", "reactions_kcal_mol": [{"product": "C[C@@H]1C(=S)[C@@H]1OCCO", "reaction_energy": 15.2}, {"product": "C/C=C1\\OCCOC1S", "reaction_energy": -14.6}, {"product": "CCC1OCCOC1=S", "reaction_energy": -23.5}, {"product": "CC1COCCOC1=S", "reaction_energy": -21.8}, {"product": "C=CO[C@@]1(S)[C@@H](C)[C@H]1O", "reaction_energy": 4.7}]}

* * *

{"reactant": "C=C1COC(F)(Br)C(F)(F)O1", "reactions_kcal_mol": [{"product": "C=C(CBr)OC(F)(F)C(=O)F", "reaction_energy": -6.9}, {"product": "C=C(CF)OC(F)(F)C(=O)Br", "reaction_energy": 4.1}, {"product": "C#CCOC(F)(Br)C(O)(F)F", "reaction_energy": 25.8}, {"product": "C=C=COC(F)(Br)C(O)(F)F", "reaction_energy": 27.5}, {"product": "O=C1CCOC(F)(Br)C1(F)F", "reaction_energy": -8.2}, {"product": "C=C1COC(Br)(C(F)(F)F)O1", "reaction_energy": -4.1}]}

* * *

{"reactant": "O=C=NCS.O=CO", "reactions_kcal_mol": [{"product": "O=CO/C(O)=N\\CS", "reaction_energy": 4.8, "type": "addition"}, {"product": "C=NC(=O)OC(O)S", "reaction_energy": 10.4}, {"product": "O.O=C=NCSC=O", "reaction_energy": 2.8}]}

* * *

{"reactant": "C/N=C(\\O)C(C)(O)N(C)C", "reactions_kcal_mol": [{"product": "C/N=C(\\O)C(C)=O.CNC", "reaction_energy": 7.3, "type": "loss of dimethylamine"}, {"product": "C=C(/C(O)=N/C)N(C)C.O", "reaction_energy": 17.6, "type": "loss of water"}, {"product": "C.C/N=C(\\O)C(=O)N(C)C", "reaction_energy": 0.8, "type": "loss of methane"}]}

* * *

{"reactant": "C=CCN=C=O.c1c[nH]cn1", "reactions_kcal_mol": [{"product": "C=C/C=N\\C(=O)C1CN=CN1", "reaction_energy": 3.2, "type": "addition"}, {"product": "C=CC/N=C(/O)n1ccnc1", "reaction_energy": -0.7, "type": "addition"}]}

* * *

{"reactant": "CC1=C(O)C(C)(O)NO1", "reactions_kcal_mol": [{"product": "CC(=O)[C@]1(O)N[C@]1(C)O", "reaction_energy": -30.1, "type": "[1,3] shift of a group"}, {"product": "CC(=O)[C@]1(O)N[C@@]1(C)O", "reaction_energy": -29.9, "type": "[1,3] shift of a group"}, {"product": "Cc1noc(C)c1O.O", "reaction_energy": -14.4, "type": "loss of water"}]}